Loss of methanol, calculated (gas phase, electronic energies; products apart; closed-shell steps only)

(barrier, reaction energy; kJ/mol)
- CO[C@@](S)(SC)[C@@H](C)O → CO.CSC(=S)C(C)O: 158 ± 3, 20 ± 3
- CCCO[C@@H](Br)[C@@](O)(Cl)OC → CCCOC(Br)C(=O)Cl.CO: 192 ± 3, 63 ± 3
- COC(C)(N)COC(C)C → C/C(N)=C\OC(C)C.CO: 256 ± 3, 77 ± 3
- C=N/C=N\CC(C)(CC)OC → C=N/C=N\C/C(C)=C/C.CO: 286 ± 3, 68 ± 3
- C/C=C(\ON)C(C)OC → C=C/C(=C/C)ON.CO: 296 ± 3, 71 ± 3
- C/C=C(\CCO)C(O)O → C=CC(=C)C(O)O.CO: 334 ± 8, 111 ± 2